Computed reactant, transition state and product (gas phase, electronic energies; machine-learned potential, ±0.6 kcal/mol)

CCC(N)(O)C(=C=O)OC → CCC(=O)C(=C=O)OC.N (loss of ammonia)

21
reactant, positions in Å
C -0.60 2.05 1.74
C 0.40 1.14 1.05
C -0.21 0.28 -0.05
N -0.83 1.12 -1.07
O -1.25 -0.55 0.47
C 0.81 -0.66 -0.64
C 2.06 -0.72 -0.21
O 3.16 -0.78 0.16
O 0.46 -1.38 -1.77
C 0.02 -2.71 -1.47
H -1.05 2.76 1.05
H -1.40 1.46 2.19
H -0.11 2.61 2.54
H 1.21 1.74 0.61
H 0.86 0.47 1.78
H -0.19 1.85 -1.34
H -1.00 0.55 -1.89
H -2.04 -0.01 0.45
H -0.36 -3.12 -2.40
H -0.77 -2.68 -0.72
H 0.85 -3.31 -1.11

21
transition state, 38 kcal/mol above the reactant
C -0.47 2.03 1.75
C 0.51 1.10 1.05
C -0.17 0.17 0.06
N -0.93 0.98 -1.04
O -1.27 -0.49 0.51
C 0.82 -0.71 -0.66
C 2.11 -0.73 -0.38
O 3.25 -0.74 -0.12
O 0.35 -1.49 -1.71
C -0.15 -2.76 -1.27
H -0.90 2.78 1.07
H -1.29 1.46 2.17
H 0.03 2.58 2.55
H 1.31 1.67 0.56
H 0.98 0.46 1.80
H -0.87 1.99 -1.00
H -0.74 0.63 -1.98
H -1.76 0.38 -0.45
H -0.61 -3.22 -2.14
H -0.87 -2.62 -0.48
H 0.68 -3.38 -0.92

21
product, -3 kcal/mol relative to the reactant
C -0.50 1.66 2.06
C 0.52 0.78 1.36
C -0.11 -0.19 0.39
N -0.86 1.89 -1.65
O -1.30 -0.46 0.41
C 0.76 -0.85 -0.58
C 2.06 -0.55 -0.65
O 3.18 -0.26 -0.73
O 0.26 -1.71 -1.53
C -0.09 -2.98 -0.99
H -1.03 2.27 1.33
H -1.23 1.05 2.58
H -0.02 2.31 2.78
H 1.24 1.40 0.81
H 1.10 0.20 2.08
H -1.18 2.72 -2.13
H -0.58 1.22 -2.35
H -1.67 1.48 -1.19
H -0.52 -3.55 -1.81
H -0.82 -2.87 -0.20
H 0.80 -3.49 -0.62

Changing bonds at start, saddle and product (Å; atoms numbered as listed): C3-N4 1.45, 1.57, 3.01; O5-H18 0.96, 1.38, 2.55; N4-H18 2.25, 1.19, 1.01


C/[O+]=C(\O)CS → C[OH+]C(=O)CS ([1,3] shift of a group)

13
reactant, positions in Å
C 1.41 -0.61 0.46
C 0.09 0.03 0.14
O -0.10 1.28 0.32
O -0.83 -0.71 -0.30
C -2.17 -0.20 -0.62
S 2.64 0.60 0.98
H 1.72 -1.21 -0.39
H 1.23 -1.30 1.29
H 0.75 1.66 0.67
H -2.29 -0.35 -1.68
H -2.85 -0.82 -0.05
H -2.25 0.85 -0.34
H 3.06 0.92 -0.25

13
transition state, 54 kcal/mol above the reactant
C 1.45 -0.95 0.45
C 0.08 -0.48 0.04
O -0.24 0.80 0.27
O -0.78 -1.15 -0.47
C -2.26 0.65 -0.53
S 2.58 0.39 0.89
H 1.85 -1.59 -0.33
H 1.31 -1.56 1.34
H 0.53 1.31 0.62
H -2.12 0.40 -1.57
H -2.75 -0.06 0.11
H -2.20 1.68 -0.23
H 2.95 0.69 -0.36

13
product, 20 kcal/mol relative to the reactant
C 1.31 -1.13 0.45
C -0.07 -0.87 -0.07
O -0.53 0.48 0.41
O -0.83 -1.50 -0.71
C -1.71 1.09 -0.25
S 2.34 0.36 0.50
H 1.75 -1.92 -0.15
H 1.21 -1.48 1.48
H 0.28 1.05 0.49
H -1.47 1.29 -1.28
H -2.51 0.36 -0.15
H -1.92 1.99 0.32
H 2.57 0.43 -0.81

Changing bonds at start, saddle and product (Å; atoms numbered as listed): O4-C5 1.48, 2.33, 2.77; O3-C5 2.71, 2.17, 1.48